Calculated relative energies of isomers, kJ/mol (gas phase, electronic energies; best shapes found; ±3 kJ/mol)

CC1BCCNN1  0
BCCN/N=C/C  45
[BH2-]1CC=[NH+]NCC1  62
BC(C)NNC=C  87
CC1=[BH-]CC[NH2+]N1  123

CCC(=O)C(F)CCl  0
C=C(CC(F)Cl)OC  83
C=C(OC)C(F)CCl  88
F[C@H](CCl)[C@@H]1CCO1  104

CCC(=O)C(O)NC=O  0
CC[C@]1(O)OC=N[C@@H]1O  42
CCC(=O)C(O)/N=C\O  45
CCC(O)(C=O)OC=N  77
CC[C@@]1(O)[C@@H](O)N1C=O  131

N=N[C@H](CO)[C@@H]1CSCO1  0
CSCC(C=O)(CO)N=N  2
CSCO/C=C(\CO)N=N  74
CSCOC1NN=C1CO  90
[CH2-][S+](C)O/C=C(\CO)N=N  193